Calculated reaction path (electronic energies, gas phase; ±2 kJ/mol)

NCC1=NCCC1 → C1CNC2(C1)CN2

Reactant (Å):
N -0.1 1.4 2.4
C 0.5 1.5 1.0
C 0.1 0.3 0.2
N -0.4 -0.7 0.7
C -0.7 -1.7 -0.4
C -0.0 -1.1 -1.6
C 0.2 0.4 -1.3
H -0.2 0.4 2.6
H 0.6 1.8 3.1
H 1.5 1.6 1.0
H 0.1 2.4 0.6
H -1.8 -1.7 -0.5
H -0.4 -2.7 -0.1
H 1.0 -1.6 -1.7
H -0.6 -1.3 -2.6
H -0.6 1.0 -1.7
H 1.1 0.8 -1.7

Transition state (Å), 251 kJ/mol above it:
N -0.4 1.4 2.0
C 0.7 1.5 1.1
C 0.4 0.4 0.2
N 0.1 -0.7 0.7
C -0.6 -1.6 -0.2
C -0.2 -1.1 -1.5
C 0.1 0.4 -1.3
H -0.1 -0.6 1.7
H -0.5 2.3 2.5
H 1.8 1.4 1.5
H 0.8 2.5 0.5
H -1.7 -1.5 0.0
H -0.3 -2.6 0.0
H 0.7 -1.6 -1.9
H -1.0 -1.2 -2.3
H -0.7 1.1 -1.5
H 1.0 0.8 -1.9

Product (Å), at 87 kJ/mol:
N -0.3 1.4 1.4
C 1.1 1.5 1.1
C 0.3 0.5 0.4
N 0.4 -0.9 0.8
C -0.6 -1.6 -0.0
C -0.4 -0.9 -1.4
C -0.1 0.5 -1.0
H 0.3 -1.0 1.8
H -0.9 2.1 1.0
H 1.8 1.2 1.9
H 1.4 2.4 0.5
H -1.6 -1.4 0.3
H -0.4 -2.7 -0.0
H 0.5 -1.4 -1.9
H -1.2 -1.1 -2.1
H -1.0 1.1 -1.1
H 0.6 1.0 -1.7

Changing bonds at start, saddle and product (Å; atoms numbered as listed): N1–H8 1.01, 1.97, 2.50; N1–C3 2.44, 2.21, 1.47; N4–H8 2.24, 1.04, 1.01